Calculated relative energies of isomers, kcal/mol (gas phase, no zero-point energy; best shapes found; ±0.5 kcal/mol)

O=C1[C@H](O)CCO[C@@H]1F < O=C1[C@H](CO)CO[C@@H]1F < O[C@@H]1[C@@H]2CO[C@H](F)[C@]12O
0, 1, 21

C=C=CC(=S)S < C=C=CC1SS1 < C=C=CC=S=S < C#C/C=C/SS
0, 4, 6, 8